Computed reactions, easiest found (gas phase, no zero-point energy)

reaction, reaction energy, barrier (kcal/mol)
CN1OCCCC1S>>C[NH+]1OCCCC1[S-],18.7 ± 0.6,30.1 ± 0.6
CN1OCCCC1S>>C=NC(S)CCCO,-18.2 ± 0.6,60.1 ± 0.6
CN1OCCCC1S>>C/N=C/CCCOS,-3.4 ± 0.6,65.3 ± 2.1
CN1OCCCC1S>>CNC1(S)CCCO1,-29.4 ± 0.6,78.9 ± 0.6
CN1OCCCC1S>>C=CCC(S)N(C)O,13.2 ± 0.6,81.8 ± 0.6